Calculated reaction energies (electronic energies, gas phase; reactants and products apart; closed-shell steps only)

Reactions of CNC1=CC(S)C1
1. C=C(/C=C/S)NC; energy change -32 ± 2 kJ/mol  (ring opening)
2. CN[C@]12C[C@H](C1)S2; energy change +58 ± 2 kJ/mol
3. C[NH+]=C1CC([S-])C1; energy change +134 ± 2 kJ/mol  ([1,3] hydrogen shift)
4. CN[C@@H]1C[C@H]2S[C@@H]12; energy change +21 ± 2 kJ/mol
5. CN/C(C)=C/C=S; energy change -72 ± 2 kJ/mol

Reactions of C=C(O)[SiH2]C/N=C(/ON)SC
1. C=C1OC(ON)(SC)NC[SiH2]1; energy change +7 ± 3 kJ/mol
2. C=NC(CC(O)=[SiH2])(ON)SC; energy change +160 ± 3 kJ/mol  ([3,3] sigmatropic shift)
3. CS/C(=N\C[SiH2]C(C)=O)ON; energy change -19 ± 3 kJ/mol  ([1,3] hydrogen shift)
4. C.C=C(O)[SiH2]/C=N/C(=S)ON; energy change +70 ± 3 kJ/mol  (loss of methane)

Reactions of F[B-](F)(F)/[O+]=C\CCl
1. FB(F)OC(F)CCl; energy change +3 ± 2 kJ/mol  ([1,3] shift of a group)
2. C=C=O.Cl.FB(F)F; energy change +87 ± 2 kJ/mol
3. CCl.FB(F)F.[C-]#[O+]; energy change +24 ± 2 kJ/mol

Reactions of CO/N=C/C(C)PO
1. CON[C@@H]1OP[C@H]1C; energy change +74 ± 2 kJ/mol
2. CC(C#N)PO.CO; energy change -98 ± 2 kJ/mol  (loss of methanol)
3. CO/N=C/C(C)=P.O; energy change +113 ± 2 kJ/mol  (loss of water)
4. CON/C=C(/C)PO; energy change +59 ± 2 kJ/mol  ([1,3] hydrogen shift)

Reactions of C=C(C#N)O/C(C)=N\O
1. C[C@@]1(C#N)O[C@@]1(C)N=O; energy change +77 ± 3 kJ/mol

Reactions of CNC(C)(F)OSN
1. C/N=C(\C)OSN.F; energy change +47 ± 2 kJ/mol  (loss of hydrogen fluoride)
2. C/N=C(/C)F.NSO; energy change +68 ± 2 kJ/mol
3. C/N=C(\C)F.NSO; energy change +73 ± 2 kJ/mol
4. CNC(C)(O)F.N=S; energy change +127 ± 9 kJ/mol
5. C.C/N=C(/F)OSN; energy change +82 ± 2 kJ/mol  (loss of methane)
6. C.C/N=C(\F)OSN; energy change +67 ± 2 kJ/mol  (loss of methane)

Reactions of CC=C=C(C)/C(N)=C\S
1. C/C=C\C(C)=C(\N)C=S; energy change -87 ± 3 kJ/mol  ([1,5] hydrogen shift)
2. CCC1=C(C)C1(N)C=S; energy change +46 ± 3 kJ/mol

Reactions of Cn1occoo1.O=C=C1CC=N1
1. Cn1oocc(C(=O)C2=NCC2)o1; energy change -177 ± 4 kJ/mol  (addition)

Reactions of C=C(N=O)OC.NC1CN=C1Cl
1. COC1=NO[C@@]2(Cl)[C@@H](N)CN2C1; energy change -207 ± 4 kJ/mol  ([4+2] cycloaddition)

Reactions of CON(C)/C(=C\O)P(N)SC
1. C/N=C(/CO)P(N)SC.C=O; energy change -75 ± 3 kJ/mol  (loss of formaldehyde)

Reactions of CN1CCSC1(F)S
1. CN1CCSC1=S.F; energy change -43 ± 2 kJ/mol  (loss of hydrogen fluoride)
2. C[NH+]1CCSC1(F)[S-]; energy change +65 ± 2 kJ/mol  ([1,3] hydrogen shift)
3. CN(CCS)C(F)=S; energy change -12 ± 2 kJ/mol
4. CN(CCF)C(=S)S; energy change -4 ± 2 kJ/mol
5. C=CN(C)C(F)(S)S; energy change +87 ± 2 kJ/mol

Reactions of CCC(=N)C#CN(C)OC
1. C=O.CCC(=N)C=C=NC; energy change -159 ± 3 kJ/mol  (loss of formaldehyde)
2. C=[N+]([C-]=C=C(N)CC)OC; energy change +171 ± 3 kJ/mol  ([1,6] hydrogen shift)
3. CON(C)/C=C1\C(=N)C1C; energy change +36 ± 3 kJ/mol